Loss of methanethiol, calculated barrier and reaction energy (gas phase, electronic energies; products apart; closed-shell steps only; ±0.03 eV)

(barrier, reaction energy; eV)
- CCOC(N)(OC)SC → CCOC(=N)OC.CS: 1.44, 0.32
- CO[C@](F)(SC)[C@H](C)O → CO/C(F)=C(\C)O.CS: 2.85, 1.25
- CS/C(O)=C1\CCCOP1C → CP1OCCCC1=C=O.CS: 2.11, 0.67
- CO/C=C(/SC)C(C)CO → COC=C=C(C)CO.CS: 3.99, 1.54
- COC1=CCCC1(F)SC → COC1=C(F)CC=C1.CS: 2.39, 1.20
- CC#CC(=O)C(N)(CN)SC → CC#CC(=O)C(=N)CN.CS: 2.28, 0.95
- CC/C(CO)=C(/CO)SC → CCC(=C=CO)CO.CS: 3.88, 1.51